Easiest reactions found, calculated (gas phase, no zero-point energy; products apart; closed-shell steps only)

**CC12OC[NH+]3[BH-]1C32N=O**

| product | barrier (kcal/mol) | reaction energy (kcal/mol) |
|---|---|---|
| CC1(C#[N+][O-])BNCO1 | 10.8 ± 0.6 | -48.0 ± 0.7 |
| CC1=C2[BH-](N=O)[NH+]2CO1 | 43.8 ± 0.7 | -7.5 ± 2.1 |

* * *

**C=C(Br)/C(=N\C)SC**

| product | barrier (kcal/mol) | reaction energy (kcal/mol) |
|---|---|---|
| C=N/C(SC)=C(\C)Br | 41.4 ± 0.6 | +1.6 ± 0.6 |

* * *

**COCC1OC1(F)F**

| product | barrier (kcal/mol) | reaction energy (kcal/mol) |
|---|---|---|
| C=COC.O=C(F)F | 46.8 ± 0.6 | -12.6 ± 0.6 |
| COC(F)CC(=O)F | 46.9 ± 0.6 | -40.0 ± 0.6 |
| COCC(F)C(=O)F | 49.2 ± 0.6 | -25.2 ± 0.6 |
| COC1COC1(F)F | 55.8 ± 0.6 | -11.5 ± 0.6 |
| COCC(=O)C(F)F | 66.3 ± 0.6 | -14.3 ± 0.6 |
| OC(F)(F)C1COC1 | 66.5 ± 0.6 | -22.3 ± 0.6 |

* * *

**C=C(C)OC(O)C(=C)C**

| product | barrier (kcal/mol) | reaction energy (kcal/mol) |
|---|---|---|
| C=C(C)C=O.CC(C)=O | 29.8 ± 0.4 | -4.2 ± 0.4 |
| CC(=O)CC/C(C)=C/O | 29.9 ± 0.4 | -15.2 ± 0.4 |
| C=C(C)C=O.C=C(C)O | 43.6 ± 0.4 | +6.8 ± 0.4 |

* * *

**CC1=C(Cl)CC=C(C#N)C1**

| product | barrier (kcal/mol) | reaction energy (kcal/mol) |
|---|---|---|
| C[C@@H]1C=C(C#N)[C@@H]2C[C@]12Cl | 69.4 ± 0.7 | +16.2 ± 0.7 |
| C[C@@]12C[C@]1(C#N)C=C[C@@H]2Cl | 71.6 ± 0.7 | +14.1 ± 0.7 |
| CC1=C[C@@H](C#N)[C@H]2C[C@@]12Cl | 73.0 ± 0.7 | +16.1 ± 0.7 |
| C=C1C[C@@H](C#N)[C@H]2C[C@@]12Cl | 85.1 ± 0.7 | +17.6 ± 0.7 |

* * *

**CC(=S)C(O)/N=C\C#N**

| product | barrier (kcal/mol) | reaction energy (kcal/mol) |
|---|---|---|
| C[C@@H]1S[C@@H](C#N)N=C1O | 41.9 ± 0.6 | -28.4 ± 0.6 |
| CC(=S)/C(O)=N\C=C=N | 45.8 ± 0.7 | +14.1 ± 0.6 |
| C=C1S[C@@H](C#N)N[C@@H]1O | 52.7 ± 0.7 | -9.8 ± 0.6 |
| C=C=S.N#CC/N=C/O | 54.5 ± 0.7 | +18.0 ± 0.6 |
| CC(=S)N=C=C/N=C/O | 57.8 ± 2.1 | +13.7 ± 0.6 |
| CC(=S)C1N=CC(=N)O1 | 62.6 ± 0.6 | -11.1 ± 0.6 |